Calculated reactions, lowest barriers found (electronic energies, gas phase; reactants and products apart; closed-shell steps only)

O=CON=S.OCCC=C=S
* O=CON(S)SC#CCCO, barrier 19 ± 1 kcal/mol, ΔE -3 ± 1 kcal/mol  (addition)
* O=COC(=S)C(CCO)N=S, barrier 20 ± 1 kcal/mol, ΔE -50 ± 2 kcal/mol
* O=CONSOCCC=C=S, barrier 30 ± 1 kcal/mol, ΔE -20 ± 1 kcal/mol  (addition)
* O=COCCC=C=S.ON=S, barrier 32 ± 1 kcal/mol, ΔE -11 ± 1 kcal/mol
* OC/C=C\C(=S)C(O)ON=S, barrier 37 ± 1 kcal/mol, ΔE -15 ± 1 kcal/mol  (addition)

CC#CC(C)(N)PO
* C/C=C1/P(O)C1(C)N, barrier 60 ± 2 kcal/mol, ΔE -7 ± 1 kcal/mol
* CC(N)=C=C(C)PO, barrier 70 ± 2 kcal/mol, ΔE -2 ± 1 kcal/mol  ([1,3] shift of a group)
* C=C(C#CC)PO.N, barrier 72 ± 1 kcal/mol, ΔE +17 ± 1 kcal/mol  (loss of ammonia)
* C#CC.CC(=N)PO, barrier 80 ± 1 kcal/mol, ΔE +22 ± 1 kcal/mol
* C.CC#CC(=N)PO, barrier 107 ± 1 kcal/mol, ΔE +15 ± 1 kcal/mol  (loss of methane)

C=C(C)C(=C)C(C=O)CC
* CCC(C=O)C1=C(C)CC1, barrier 44 ± 1 kcal/mol, ΔE +6 ± 1 kcal/mol  (ring closure (ring of 4))
* C=C1C[C@@H](O)[C@H](CC)C1=C, barrier 46 ± 1 kcal/mol, ΔE -7 ± 1 kcal/mol
* C=C1C(CC)=COC1(C)C, barrier 62 ± 1 kcal/mol, ΔE -12 ± 1 kcal/mol
* C=C1C(CC)=COCC1C, barrier 71 ± 1 kcal/mol, ΔE -8 ± 1 kcal/mol

C=CN(C)C(=C)C(C)C(C)C
* C#CC(C)C(C)C.C/C=N\C, barrier 74 ± 1 kcal/mol, ΔE +32 ± 1 kcal/mol

COC(C)(C)C(Br)/C(C)=C/O
* COC(C)(C)/C=C(/C)C(O)Br, barrier 31 ± 1 kcal/mol, ΔE -2 ± 1 kcal/mol  ([1,3] shift of a group)
* COC(/C(C)=C/O)C(C)(C)Br, barrier 47 ± 1 kcal/mol, ΔE -3 ± 1 kcal/mol
* C/C(=C/Br)CO.C=C(C)OC, barrier 65 ± 1 kcal/mol, ΔE +23 ± 1 kcal/mol
* C=C(C)C(Br)/C(C)=C/O.CO, barrier 65 ± 1 kcal/mol, ΔE +15 ± 1 kcal/mol  (loss of methanol)

BCCCC(C)(N)F
* BCCCC(C)=N.F, barrier 39 ± 1 kcal/mol, ΔE +17 ± 1 kcal/mol  (loss of hydrogen fluoride)
* BCCCC(=C)N.F, barrier 41 ± 1 kcal/mol, ΔE +20 ± 1 kcal/mol  (loss of hydrogen fluoride)
* CBCCC(C)(N)F, barrier 56 ± 1 kcal/mol, ΔE -15 ± 1 kcal/mol
* BF.CC/C=C(/C)N, barrier 69 ± 1 kcal/mol, ΔE -15 ± 1 kcal/mol
* BCCCC(=C)F.N, barrier 79 ± 1 kcal/mol, ΔE +26 ± 1 kcal/mol  (loss of ammonia)
* BCC/C=C(/C)F.N, barrier 81 ± 1 kcal/mol, ΔE +24 ± 1 kcal/mol  (loss of ammonia)
* BCCCC(=N)F.C, barrier 97 ± 2 kcal/mol, ΔE +16 ± 1 kcal/mol  (loss of methane)
* BCCC.CC(=N)F, barrier 108 ± 1 kcal/mol, ΔE +18 ± 1 kcal/mol